Lowest calculated barriers found (gas phase, electronic energies; closed-shell steps only)

Start: C=C1/C(=C(/C)C(C)Cl)N1C

| product | barrier (kcal/mol) | reaction energy (kcal/mol) |
|---|---|---|
| CC1=C(/C(C)=C(\C)Cl)N1C | 60.9 ± 0.7 | 13.2 ± 0.7 |
| C=C=C(N=C)[C@@H](C)[C@@H](C)Cl | 62.8 ± 2.1 | -13.7 ± 0.7 |
| C=C=C(N=C)[C@@H](C)[C@H](C)Cl | 68.4 ± 2.1 | -14.7 ± 0.7 |

Start: O=C1PC=C1O

| product | barrier (kcal/mol) | reaction energy (kcal/mol) |
|---|---|---|
| O=C=C(O)C=P | 25.5 ± 0.4 | 16.8 ± 0.4 |
| O=C1C=[PH]=C1O | 36.6 ± 0.4 | 32.1 ± 0.4 |
| O=C1P2CC12O | 51.9 ± 0.4 | 5.5 ± 0.4 |
| O=C1CPC1=O | 71.5 ± 0.5 | -3.6 ± 0.4 |
| OC1=CP=C1O | 78.0 ± 0.5 | 31.8 ± 0.4 |
| O=C=CPC=O | 80.4 ± 0.5 | 0.7 ± 0.4 |

Start: C[C@@H]1SN(C)[C@@H]2C[C@@H]12

| product | barrier (kcal/mol) | reaction energy (kcal/mol) |
|---|---|---|
| C/C=C/C/C=[N+](/C)[S-] | 13.2 ± 2.1 | -44.6 ± 0.7 |
| C/N=C/C[C@@H]1S[C@H]1C | 17.9 ± 2.1 | -60.0 ± 0.7 |